Easiest reactions found, calculated (gas phase, electronic energies; relative to the pair in contact; products in contact; machine-learned potential, ±0.6 kcal/mol)

From COC(=O)CC(F)(F)F.[Br-]
* CBr.O=C([O-])CC(F)(F)F, Ea = 23.1 kcal/mol, ΔE = 10.9 kcal/mol  (substitution at carbon)
* COC(=O)CC(F)(F)Br.[F-], Ea = 90.5 kcal/mol, ΔE = 68.6 kcal/mol  (substitution at carbon)


From COC(=O)CS.[Br-]
* COC(=O)CBr.[SH-], Ea = 33.0 kcal/mol, ΔE = 30.9 kcal/mol  (substitution at carbon)
* CBr.O=C([O-])CS, Ea = 64.6 kcal/mol, ΔE = 12.9 kcal/mol  (substitution at carbon)
* CO[C-]=O.SCBr, Ea = 75.8 kcal/mol, ΔE = 75.4 kcal/mol  (substitution at carbon)